Loss of acetaldehyde, calculated reaction energy (gas phase, electronic energies; products apart; closed-shell steps only)

(reaction energy; kcal/mol)
C[C@@H](O)[C@@H](CO)CCC=O | CC=O.O=CCCCCO | 14.7 ± 0.4
C=C=C1CC=C[C@@H]1[C@@H](C)O | C=C=C1CC=CC1.CC=O | 16.5 ± 0.4
C#C[C@@](C)(F)O[C@H](C)Br | CC(F)=C=CBr.CC=O | 15.1 ± 0.6
C=C=C1CC=C[C@@H]1[C@@H](C)O | C=CC1=CC=CC1.CC=O | -3.4 ± 0.4
C/C=C(/N)OCOC(C)O | C/C=C(/N)OCO.CC=O | 15.7 ± 0.7
CC[C@@H](C)O[C@@H](C)F | CC=O.CCC(C)F | 13.3 ± 0.6
C=COC1(C)C=C1 | C=C1C=C1.CC=O | 13.7 ± 0.3
CC[C@@H](Cl)S[C@@H](C)O | CC=O.CCC(S)Cl | 13.4 ± 0.6
C=COC(C)(N)[SiH3] | C=C(N)[SiH3].CC=O | 3.3 ± 0.5
C=COC(C)(N)[SiH3] | CC(N)=[SiH2].CC=O | 21.7 ± 0.5